Lowest calculated barriers found (gas phase, electronic energies; from a machine-learned potential)

Reactant: P[C@]12C=C[SiH2][C@H]1OSCO2
Product: PC1(OC[S-])C=C[SiH2][O+]=C1
Reaction energy: 26.6 ± 2.1 kcal/mol
Barrier: 38.7 ± 0.7 kcal/mol

Reactant: P[C@]12C=C[SiH2][C@H]1OSCO2
Product: OCSOC1[SiH2]C=CC1=P
Reaction energy: 2.5 ± 0.7 kcal/mol
Barrier: 49.2 ± 0.7 kcal/mol

Reactant: P[C@]12C=C[SiH2][C@H]1OSCO2
Product: O=CSOC1[SiH2]CC=C1P
Reaction energy: -10.4 ± 0.7 kcal/mol
Barrier: 50.2 ± 0.7 kcal/mol

Reactant: P[C@]12C=C[SiH2][C@H]1OSCO2
Product: PC1=C\OSCO[SiH2]/C=C\1
Reaction energy: -18.7 ± 0.7 kcal/mol
Barrier: 55.0 ± 0.7 kcal/mol

Reactant: P[C@]12C=C[SiH2][C@H]1OSCO2
Product: C1O[C@@]23P[C@@H]2C[SiH2][C@H]3OS1
Reaction energy: 0.1 ± 0.7 kcal/mol
Barrier: 57.3 ± 0.7 kcal/mol

Reactant: P[C@]12C=C[SiH2][C@H]1OSCO2
Product: O[C@@H]1[SiH2]C=C[C@]1(P)OC=S
Reaction energy: -9.3 ± 0.7 kcal/mol
Barrier: 66.2 ± 0.7 kcal/mol